Computed reactions and barriers (electronic energies, gas phase; reactants and products apart)

reactant: CC(/N=[CH:3]\S)=[S:2].N=[CH:1]COCO
product: C/C(=N/[CH:3](S)[C:1](=N)COCO)[SH:2]
bonds: broken C1–H4; formed C1–C3, H4–S2
barrier: 33 ± 1 kcal/mol
reaction energy: -19 ± 1 kcal/mol

reactant: CC(=S)/[N:3]=[CH:4]\S.OCO[CH2:2]C=[NH:1]
product: CC(=S)[NH:3][CH:4](S)[NH:1]/C=[CH:2]/OCO
bonds: broken C2–H5; formed N1–C4, H5–N3
barrier: 40 ± 1 kcal/mol
reaction energy: -18 ± 1 kcal/mol


reactant: C#C[CH:1]([SH:2])[S:3]N
product: C#C[CH:1]=[S:2].N[SH:3]
bonds: broken C1–S3, S2–H4; formed S3–H4
barrier: 39 ± 1 kcal/mol
reaction energy: +24 ± 1 kcal/mol

reactant: S[CH:2](C#[CH:1])[S:3][NH2:4]
product: S[CH:2]=C=[CH2:1].[S:3]=[NH:4]
bonds: broken C2–S3, N4–H5; formed C1–H5
barrier: 43 ± 1 kcal/mol
reaction energy: +38 ± 2 kcal/mol

reactant: C#C[CH:1]([SH:2])[S:3][NH2:4]
product: C#C[CH:1]([S:3][SH:2])[NH2:4]
bonds: broken C1–S2, S3–N4; formed C1–N4, S2–S3
barrier: 59 ± 1 kcal/mol
reaction energy: -9 ± 1 kcal/mol

reactant: NSC([C:2]#[CH:1])[SH:3]
product: NSC1[C:2](=[CH2:1])[S:3]1
bonds: broken S3–H4; formed C1–H4, C2–S3
barrier: 61 ± 1 kcal/mol
reaction energy: -10 ± 1 kcal/mol


reactant: CC[C:1]1(C)N=C[N:2]1NC
product: CC/[C:1](C)=N/C=[N:2]/NC
bonds: broken C1–N2
barrier: 17 ± 1 kcal/mol
reaction energy: -13 ± 1 kcal/mol

reactant: CC[C:1]1(C)N=C[N:2]1NC
product: CC/[C:1](C)=N\C=[N:2]\NC
bonds: broken C1–N2
barrier: 19 ± 1 kcal/mol
reaction energy: -13 ± 1 kcal/mol

reactant: CC[C:1]1(C)[N:2]=[CH:3][N:4]1NC
product: CC/[C:1](C)=[N:4]/NC.[N:2]#[CH:3]
bonds: broken C1–N2, C3–N4
barrier: 51 ± 2 kcal/mol
reaction energy: -6 ± 1 kcal/mol

reactant: CC[C:1]1(C)[N:2]=[CH:3][N:4]1NC
product: CC/[C:1](C)=[N:4]\NC.[N:2]#[CH:3]
bonds: broken C1–N2, C3–N4
barrier: 52 ± 2 kcal/mol
reaction energy: -5 ± 1 kcal/mol

reactant: CNN1[C:3](C)([CH2:2][CH3:1])N=[CH:4]1
product: CNN1[C:3](C)=N[CH2:4]1.[CH2:1]=[CH2:2]
bonds: broken C1–H5, C2–C3; formed C4–H5
barrier: 60 ± 1 kcal/mol
reaction energy: +28 ± 1 kcal/mol

reactant: CCC1(C)N([NH:3]C)[CH:2]=[N:1]1
product: CC[C@]1(C)N2[C@H:2]([NH:1]1)[N:3]2C
bonds: broken N3–H4; formed N1–H4, C2–N3
barrier: 69 ± 1 kcal/mol
reaction energy: +10 ± 1 kcal/mol


reactant: CC1(N)CC[O:1][C:2]1(N)[NH2:3]
product: CC(N)(CC[OH:1])[C:2](N)=[NH:3]
bonds: broken O1–C2, N3–H4; formed O1–H4
barrier: 36 ± 1 kcal/mol
reaction energy: +1 ± 1 kcal/mol

reactant: CC1(N)CCO[C:1]1([NH2:2])[NH2:3]
product: CC1(N)CCO[C:1]1=[NH:3].[NH3:2]
bonds: broken C1–N2, N3–H4; formed N2–H4
barrier: 56 ± 1 kcal/mol
reaction energy: +8 ± 1 kcal/mol

reactant: C[C:1]1([NH2:2])C(N)(N)OC[CH2:3]1
product: C[C:1]1=[CH:3]COC1(N)N.[NH3:2]
bonds: broken C1–N2, C3–H4; formed N2–H4
barrier: 71 ± 1 kcal/mol
reaction energy: +15 ± 1 kcal/mol

reactant: CC1(N)C(N)(N)[O:3][CH2:2][CH2:1]1
product: CC(N)(C(N)(N)[OH:3])[CH:1]=[CH2:2]
bonds: broken C1–H4, C2–O3; formed O3–H4
barrier: 89 ± 1 kcal/mol
reaction energy: +8 ± 1 kcal/mol

reactant: C[C:1]1([NH2:2])C(N)(N)OC[CH2:3]1
product: C[C:1](C(N)(N)OC[CH3:3])=[NH:2]
bonds: broken C1–C3, N2–H4; formed C3–H4
barrier: 100 ± 1 kcal/mol
reaction energy: +13 ± 1 kcal/mol


reactant: CSC1=[N:1]N=C[CH2:2]N=C1C
product: CSC1=C(C)N=[CH:2]C=N[NH:1]1
bonds: broken C2–H3; formed N1–H3
barrier: 37 ± 1 kcal/mol
reaction energy: +8 ± 1 kcal/mol

reactant: CS[C:1]1=NN=C[CH2:2]N=C1C
product: CS[CH:1]1N=NC=[CH:2]N=C1C
bonds: broken C2–H3; formed C1–H3
barrier: 39 ± 1 kcal/mol
reaction energy: +6 ± 1 kcal/mol

reactant: CSC1=NN=CC[N:1]=C1[CH3:2]
product: CSC1=NN=CC[NH:1]C1=[CH2:2]
bonds: broken C2–H3; formed N1–H3
barrier: 67 ± 1 kcal/mol
reaction energy: +7 ± 1 kcal/mol

reactant: CC1=[N:2]CC=NN=C1S[CH3:1]
product: CC1=C([S+]=[CH2:1])[N-]N=CC[NH:2]1
bonds: broken C1–H3; formed N2–H3
barrier: 69 ± 1 kcal/mol
reaction energy: +50 ± 2 kcal/mol

reactant: CSC1=N[N:1]=[CH:2]CN=C1C
product: CSC1=N[NH:1][C:2]CN=C1C
bonds: broken C2–H3; formed N1–H3
barrier: 80 ± 1 kcal/mol
reaction energy: +36 ± 1 kcal/mol


reactant: CCN1N=[CH:2][C:1]1.NC([NH2:3])=[CH:4]C=O
product: CC[N+]1=[CH:1][C@@H:2]([C@@H:4](C=O)C(N)=[NH:3])[N-]1
bonds: broken N3–H5; formed C1–H5, C2–C4
barrier: 1 ± 1 kcal/mol
reaction energy: -51 ± 1 kcal/mol


reactant: CC[c:3]1c(=O)oo[cH:4]1.CO[C:1]#C[CH2:2]Cl
product: CC[C:3]1([C:1](=C=[CH:2]Cl)OC)C(=O)OO[CH2:4]1
bonds: broken C2–H5; formed C1–C3, H5–C4
barrier: 40 ± 1 kcal/mol
reaction energy: -23 ± 1 kcal/mol


reactant: CCC(F)(SSC)C1=[C:1](N)[CH2:2]1
product: CCC(F)(SSC)C([C:1]N)=[CH2:2]
bonds: broken C1–C2
barrier: 38 ± 1 kcal/mol
reaction energy: +4 ± 1 kcal/mol

reactant: CSS[C:2](C1=C(N)C1)([CH2:1]C)[F:3]
product: CSS/[C:2](C1=C(N)C1)=[CH:1]\C.[FH:3]
bonds: broken C1–H4, C2–F3; formed F3–H4
barrier: 54 ± 1 kcal/mol
reaction energy: +7 ± 1 kcal/mol

reactant: CCC(F)(C1=C(N)C1)[S:1][S:2][CH3:3]
product: CCC(F)(C1=C(N)C1)[SH:1].[S:2]=[CH2:3]
bonds: broken S1–S2, C3–H4; formed S1–H4
barrier: 73 ± 1 kcal/mol
reaction energy: +33 ± 1 kcal/mol

reactant: CCC(F)(SSC)[C:1]1=[C:2]([NH2:3])C1
product: CC[C@](F)(SSC)[C@:1]12C[C@H:2]1[NH:3]2
bonds: broken N3–H4; formed C1–N3, C2–H4
barrier: 76 ± 1 kcal/mol
reaction energy: +9 ± 1 kcal/mol


reactant: C=CC1CSN=[CH:1][SiH2:2]1
product: C=CC1C[S+]=N[CH2:1][SiH-:2]1
bonds: broken Si2–H3; formed C1–H3
barrier: 53 ± 1 kcal/mol
reaction energy: +44 ± 2 kcal/mol

reactant: C1=NSCC([CH:2]=[CH2:1])[SiH2:3]1
product: C1=NSC[C@H]2[C@@H:2]([CH3:1])[Si@@H:3]12
bonds: broken Si3–H4; formed C1–H4, C2–Si3
barrier: 54 ± 1 kcal/mol
reaction energy: +11 ± 1 kcal/mol

reactant: C=CC1CS[N:1]=C[SiH2:2]1
product: C=CC1CS[NH:1]C=[SiH:2]1
bonds: broken Si2–H3; formed N1–H3
barrier: 89 ± 1 kcal/mol
reaction energy: +23 ± 1 kcal/mol


reactant: C=C(C)[C:3]#C[SH:4].N[C@@H]1[C@@H]2[C:1]1=[CH:2]2
product: C=C(C)[C:3]1=[C-][SH+:4][C:1]23C(N)C2[CH:2]31
bonds: formed C1–S4, C2–C3
barrier: 29 ± 1 kcal/mol
reaction energy: -20 ± 1 kcal/mol

reactant: C1=C2[C@H]1[C@H]2[NH2:1].CC(=[CH2:2])[C:3]#[C:4]S
product: CC1=[C:3]([C@@H:4](S)[NH:1][C@H]2C3=C[C@@H]32)[CH2:2]1
bonds: broken N1–H5; formed N1–C4, H5–C4, C2–C3
barrier: 79 ± 2 kcal/mol
reaction energy: +4 ± 1 kcal/mol


reactant: C[C@@H]1C/C(=N/[OH:1])[C@@:2]1(C)[Br:3]
product: CC1CC(N=[O:1])=[C:2]1C.[BrH:3]
bonds: broken O1–H4, C2–Br3; formed Br3–H4
barrier: 40 ± 1 kcal/mol
reaction energy: +34 ± 1 kcal/mol

reactant: C[C@@H]1C/[C:1](=N/[OH:2])[C@@:3]1(C)Br
product: C[C@H](C[C:1]#[N+][O-:2])[C@H:3](C)Br
bonds: broken C1–C3, O2–H4; formed C3–H4
barrier: 66 ± 1 kcal/mol
reaction energy: +4 ± 1 kcal/mol

reactant: C[C@@H]1C/C(=N/[OH:1])[C@:2]1(Br)[CH3:3]
product: CC1CC(N=[O:1])=[C:2]1Br.[CH4:3]
bonds: broken O1–H4, C2–C3; formed C3–H4
barrier: 87 ± 1 kcal/mol
reaction energy: +39 ± 2 kcal/mol


reactant: CC(=C=[C:2](C)[SiH2:3]N)C#[CH:1]
product: CC(=C=[CH:1][SiH2:3]N)C#[C:2]C
bonds: broken C2–Si3; formed C1–Si3
barrier: 52 ± 1 kcal/mol
reaction energy: -3 ± 1 kcal/mol

reactant: CC(C#[CH:1])=[C:2]=C(C)[SiH2:3]N
product: CC1=C=[CH:1][SiH:3](N)C(C)=[CH:2]1
bonds: broken Si3–H4; formed C1–Si3, C2–H4
barrier: 72 ± 1 kcal/mol
reaction energy: -22 ± 1 kcal/mol

reactant: C#CC(C)=C=[C:1](C)[SiH2:2][NH2:3]
product: C#CC(C)=C=[CH:1]C.[SiH2:2]=[NH:3]
bonds: broken C1–Si2, N3–H4; formed C1–H4
barrier: 77 ± 1 kcal/mol
reaction energy: +56 ± 1 kcal/mol